Loss of ammonia, calculated barrier and reaction energy (gas phase, electronic energies; products apart; closed-shell steps only; machine-learned potential, ±0.6 kcal/mol)

barrier, reaction energy in kcal/mol
C[C@@H]([C@H](C)F)[C@@H](N)O → C[C@H](F)[C@H](C)C=O.N: 39.7, +10.2
NCCC=C=O → C=CC=C=O.N: 70.1, +11.5
C=C(CO)C(N)CN → C=C(N)C(=C)CO.N: 70.5, +9.7
CCOC(F)C(C)(C)N → C=C(C)C(F)OCC.N: 75.2, +20.4
C[C@@H]1NC[C@]1(N)/C=C\F → CC1=C(/C=C\F)CN1.N: 76.0, +11.8
C=C(C)[C@@H](C)[C@H](C)N → C=C(C)/C(C)=C/C.N: 76.2, +11.5